[1,5] hydrogen shift, calculated reaction energy and barrier (gas phase, no zero-point energy; closed-shell steps only)

(reaction energy, barrier; kcal/mol)
- CC(O)C1=C(N=O)CC1 → CC(O)C1=CC/C1=N\O: -12.6 ± 0.6, 66.9 ± 0.7
- CC#CC1=NC1C → C=C=C=C1NC1C: +14.8 ± 0.5, 70.5 ± 0.5
- CCC1(SC)C=CN=NC1 → CCC1(SC)C=NN=CC1: -4.9 ± 0.7, 41.9 ± 0.7
- N#CC1=C(CF)CC(=O)O1 → N=C=C1OC(=O)C/C1=C\F: +29.0 ± 0.7, 65.5 ± 0.7
- Cc1ccc(OC=O)o1 → C=C1C=CC(OC=O)O1: +8.7 ± 0.4, 86.0 ± 0.4
- COC/[O+]=C(\C)[SiH3] → C=C([SiH3])OC[OH+]C: +16.3 ± 0.5, 27.7 ± 0.5
- C/N=C1/CSNOC1=O → C=NC1=C(O)ONSC1: +10.2 ± 0.7, 43.5 ± 0.7
- C/C(N)=C1/C(=O)OCC1C → CC(=N)C1=C(O)OCC1C: +15.9 ± 0.7, 16.5 ± 0.7
- CCCC1=NC(S)=CC1 → CCCC1C=CC(S)=N1: -1.0 ± 0.6, 29.1 ± 0.6
- NC#C/C(F)=C/[SiH3] → N=C=C=C(F)C[SiH3]: +0.1 ± 0.5, 61.4 ± 0.5
- CCCC1=NC(S)=CC1 → CCCC1=CCC(S)=N1: -2.0 ± 0.6, 32.4 ± 0.6
- C=C=C/N=C1\CC1C → C=C/C=N/C1=C(C)C1: -7.3 ± 0.6, 92.2 ± 0.6
- C=CC/N=C(/N)C(=C)C=C → C=C/C=N/C(N)=C(\C)C=C: -2.4 ± 0.7, 35.8 ± 0.7
- CC1C=C(F)C1=C=N → CC1=CC(F)=C1C=N: +22.7 ± 0.6, 73.6 ± 0.6
- C=C(/C=C(/C)S)OC → CO/C(C)=C/C(C)=S: -4.2 ± 0.6, 19.9 ± 0.6
- NC#C/C(F)=C/[SiH3] → NC=C=C(F)C=[SiH2]: +15.3 ± 0.5, 61.0 ± 0.5
- CC1C=C/C1=N\O → CC1CC=C1N=O: +14.4 ± 2.1, 90.8 ± 0.5